Calculated relative energies of isomers, kcal/mol (electronic energies, gas phase; best shapes found; machine-learned potential)

isomer,energy
C=C(O)C(ON)C(=O)O,0.0
NOC1C(=O)CC1(O)O,16.1 ± 0.6
C=C(O)C(ON)=C(O)O,16.2 ± 0.6

isomer,energy
N=C/N=C(/Br)C=O,0.0
BrC1=CONC=N1,34.6 ± 0.5
BrC1=N[C@@H]2NO[C@H]12,61.5 ± 0.5
O=[NH+]C1C=C(Br)[N-]1,80.0 ± 2.1

isomer,energy
[O-]/C(F)=C\CO,0.0
O=C(F)CC[O-],14.8 ± 0.4
OC1(F)[CH-]CO1,54.2 ± 0.4

isomer,energy
CC#CC(=N)CCl,0.0
C=C=C=C(Cl)CN,17.0 ± 0.5
CC#CC1(Cl)CN1,20.6 ± 0.5

isomer,energy
NC1CCSCO1,0.0
C[C@@H]1SCO[C@H]1N,0.4 ± 0.5
CCSCOC=N,10.8 ± 0.5
CC(C=N)SCO,11.9 ± 0.5
C/C=C(\N)OCS,17.0 ± 0.5
C=CC(N)OCS,22.9 ± 0.5
C[C-]1SCOC1[NH3+],61.1 ± 0.5

isomer,energy
FC1(F)COCS1,0.0
FC(F)=COCS,26.5 ± 0.5
[CH2-][S+]1OCC1(F)F,50.0 ± 0.5

isomer,energy
CN(C)C(O)CO,0.0
CN(C)OCCO,36.9 ± 0.5
CON(C)CCO,40.8 ± 0.5
C[N+](C)([O-])CCO,42.4 ± 0.5

isomer,energy
CC(=N)/N=C(\N)CCN,0.0
C/C(N)=N/C(=N)CCN,2.4 ± 0.6
C/C(N)=N/C(N)=C/CN,11.3 ± 0.6

isomer,energy
C[C@@H]1COCC[C@H](F)C(=O)N1,0.0
CO[C@]12N[C@H]1COCC[C@@H]2F,41.7 ± 0.8
C[C@@H]1COCC[C@H](F)[C@@]12NO2,56.7 ± 0.8

isomer,energy
CCC(O)N(C)C,0.0
CCCON(C)C,36.5 ± 0.5
CCC[N+](C)(C)[O-],46.7 ± 0.5
CC[CH-][N+](C)(C)O,86.6 ± 0.5